Calculated relative energies of isomers, kcal/mol (electronic energies, gas phase; best shapes found; from a machine-learned potential, ±0.6 kcal/mol)

CNC(=O)C#CP < CNC(=O)C1=[PH]=C1 < C/N=C1\O\C1=C/P
0.0, 1.9, 34.5

CC(=O)C(C)(C)[SiH2]O < CC(C)=C(O)CO[SiH3] < CC(C)=C(CO)O[SiH3] < CC(C)([SiH3])C(=O)CO < CC(C)([SiH3])C1(O)CO1
0.0, 32.4, 33.4, 43.6, 64.7